Calculated reactions, lowest barriers found (gas phase, electronic energies; products apart; closed-shell steps only; machine-learned potential)

Start: CC(=O)NCCCCON=O

| product | barrier (kJ/mol) | reaction energy (kJ/mol) | kind |
|---|---|---|---|
| CC(=O)NCCCC=O.N=O | 181 ± 3 | 46 ± 9 |  |
| C=CCCNC(C)=O.O=NO | 242 ± 3 | 68 ± 3 |  |
| C=CCCON=O.CC(=N)O | 268 ± 3 | 129 ± 3 |  |
| C=C(O)NCCCCON=O | 287 ± 3 | 109 ± 3 | [1,3] hydrogen shift |
| C.O=C=NCCCCON=O | 359 ± 3 | 70 ± 3 | loss of methane |
| CC(=O)NC(C)CCON=O | 424 ± 3 | -7 ± 3 |  |

* * *

Start: N#CCCCCOP(=O)(O)O

| product | barrier (kJ/mol) | reaction energy (kJ/mol) | kind |
|---|---|---|---|
| N#CCCCC[OH+]P(=O)([O-])O | 182 ± 3 | 117 ± 3 | [1,3] hydrogen shift |
| C=CCCC#N.O=P(O)(O)O | 189 ± 3 | 58 ± 3 |  |
| N#CCCCC1OP1(O)(O)O | 279 ± 3 | 175 ± 3 |  |
| N=C=CCCCOP(=O)(O)O | 388 ± 3 | 109 ± 3 |  |

* * *

Start: C=CCCCCN[N+](=O)[O-]

| product | barrier (kJ/mol) | reaction energy (kJ/mol) | kind |
|---|---|---|---|
| C=CCCCC/N=[N+](\[O-])O | 160 ± 3 | 33 ± 3 | [1,3] hydrogen shift |
| C=CCCCC=N.O=NO | 222 ± 3 | 9 ± 3 |  |
| C=CCCCCO[N+](=N)[O-] | 300 ± 3 | 59 ± 3 | [1,3] shift of a group |